Calculated reactions, lowest barriers found (electronic energies, gas phase; reactants and products apart; ±0.5 kcal/mol)

C#[N+][O-].N=CS
- O/N=C\NC=S: reaction energy -41 kcal/mol, barrier 10 kcal/mol
- SC1NC=NO1: reaction energy -39 kcal/mol, barrier 13 kcal/mol
- N=CS/C=N\O: reaction energy -34 kcal/mol, barrier 19 kcal/mol
- C=NOSC=N: reaction energy -14 kcal/mol, barrier 28 kcal/mol
- C#N.N=C[SH]=O: reaction energy -24 kcal/mol, barrier 52 kcal/mol